Calculated reaction energies (gas phase, electronic energies; relative to separate molecules; from a machine-learned potential, ±4 kJ/mol)

reactant: C(=[O:3])[OH:4].C[C:1](OCC(=O)OP(=O)(O)O)=[O:2]
product: C[C:1](OCC(=O)OP(=O)(O)O)([OH:2])[O:3]C=[O:4]
bonds: broken O4-H5; formed C1-O3, O2-H5
reaction energy: +29 kJ/mol

---

reactant: C(=[O:3])[OH:4].CSC[C:1](OP(=O)(O)O)=[O:2]
product: CSC[C:1](OP(=O)(O)O)([OH:2])[O:3]C=[O:4]
bonds: broken O4-H5; formed C1-O3, O2-H5
reaction energy: +3 kJ/mol

---

reactant: CS(=O)(=O)CC(=O)OP(O)(=[O:1])[OH:2].[N+](#[CH:3])[O-:4]
product: CS(=O)(=O)CC(=O)OP(O)([O:1]/[CH:3]=N\[OH:4])=[O:2]
bonds: broken O2-H5; formed O1-C3, H5-O4
reaction energy: -71 kJ/mol

reactant: C[S:1](=O)(CC(=O)OP(=O)(O)O)=[O:2].[N+](#[CH:3])[O-:4]
product: C[S:1]1(=O)(CC(=O)OP(=O)(O)O)[O:2][CH:3]=N[O:4]1
bonds: formed S1-O4, O2-C3
reaction energy: +46 kJ/mol

reactant: CS(=O)(=O)CC(=O)O[P:1](=O)(O)[OH:2].[N+](#[CH:3])[O-:4]
product: CS(=O)(=O)CC(=O)O[P:1](=O)(O)[O:4]/N=[CH:3]\[OH:2]
bonds: broken P1-O2; formed P1-O4, O2-C3
reaction energy: -108 kJ/mol

---

reactant: O=C(CCl)OP(O)(=[O:1])[OH:2].[N+](#[CH:3])[O-:4]
product: O=C(CCl)OP(O)([O:1]/[CH:3]=N\[OH:4])=[O:2]
bonds: broken O2-H5; formed O1-C3, H5-O4
reaction energy: -84 kJ/mol

reactant: O=P(O)(O)O[C:1](CCl)=[O:2].[N+](#[CH:3])[O-:4]
product: O=P(O)(O)O[C:1]1(CCl)[O:2][CH:3]=N[O:4]1
bonds: formed C1-O4, O2-C3
reaction energy: -121 kJ/mol

reactant: O=[C:1](CCl)[O:2]P(O)(O)=[O:3].[N+](#[CH:4])[O-:5]
product: O=[C:1](CCl)[O:5]/N=[CH:4]\[O:3]P(O)(O)=[O:2]
bonds: broken C1-O2; formed C1-O5, O3-C4
reaction energy: -117 kJ/mol